Easiest computed reactions found for C/C=C/C(C)C, by partner (electronic energies, gas phase; relative to separate molecules; closed-shell steps only)

| partner | products | barrier (eV) | reaction energy (eV) |
|---|---|---|---|
| methylborane | CBC(CC)C(C)C | -0.24 ± 0.03 | -1.26 ± 0.03 |
| pyridine | CC(C)[C@H]1[C@@H]2C=C[C@@H](N=C2)[C@@H]1C | 1.42 ± 0.04 | -0.19 ± 0.04 |
| formic acid | CC(C)CC(C)OC=O | 1.45 ± 0.02 | -0.74 ± 0.02 |
| phenol | CC(C)C[C@H](C)[C@@H]1C=CC=CC1=O | 1.61 ± 0.02 | -0.18 ± 0.02 |
| hydrogen sulfide | CCC(S)C(C)C | 1.97 ± 0.02 | -0.84 ± 0.02 |
| silane | CCC([SiH3])C(C)C | 2.20 ± 0.02 | -1.11 ± 0.02 |
| methanethiol | CCC(SC)C(C)C | 2.25 ± 0.02 | -0.92 ± 0.02 |
| trimethylamine | CC(C)[C@H](C)[C@H](C)N(C)C | 3.53 ± 0.03 | -0.87 ± 0.03 |